Calculated reaction energies (gas phase, no zero-point energy; products apart; closed-shell steps only; ±3 kJ/mol)

product, reaction energy (kJ/mol)

Reactions of C=C(N=O)C(C)(C)CN
C=C(N=O)C(C)C.C=N	+80